Isomers, calculated energies in eV (electronic energies, gas phase; best shapes found; ±0.03 eV)

O=C(F)[Si@H]1C[C@@H]1F < C=C(F)/[SiH]=C(\O)F < O/C(F)=[Si]1/CC1F
0.00, 1.11, 1.47

O[C@@H]1CC[C@H]2C[C@@H]1NO2 < ON[C@H]1C[C@@H]2CC[C@H]1O2 < ON[C@H]1C=CCC[C@H]1O < O[C@@H]1CCC[C@@H]2ON[C@H]12 < CC/C=C\C(C=O)NO
0.00, 0.34, 0.45, 0.84, 1.05

C=C/C(F)=C(/C)CC(C)=O < CC1=C(F)[C@]2(C)C[C@]2(C)O1 < C=C=C(F)[C@]1(C)C[C@]1(C)O
0.00, 0.50, 1.72

COC(=O)C/C=[O+]\[B-](F)(F)F < COC(=O)C(CF)OB(F)F < COC(=O)C(F)COB(F)F < COC(=O)C1C[O+]1[B-](F)(F)F
0.00, 0.45, 0.49, 0.93

NOC1=C(O)C(=O)C[SiH2]C1 < NOC1=C[SiH2]CC(=O)C1O < NOC1=C(O)C(O)=C[SiH2]C1 < NOC1=C[SiH2]CC(O)=C1O < [O-][NH2+]C1=C[SiH2]CC(O)=C1O < NOC1=C(O)C(O)C[SiH]=C1 < NOC1=C[SiH-]CC(=[OH+])C1O
0.00, 0.12, 0.37, 0.46, 1.34, 1.65, 2.21

C=CC(=C=O)PCl < O=C(Cl)C1=PCC1 < O=C(Cl)[C@H]1[C@@H]2CP21 < O=C(Cl)C1=CCP1 < C=CC(=P)C(=O)Cl < ClC1=C2PCC2O1
0.00, 0.24, 0.37, 0.38, 0.59, 2.55